Calculated reactions, lowest barriers found (gas phase, electronic energies; products apart; closed-shell steps only)

Start: CC(Cl)=C=NC#N
  C=C(Cl)C#N.[C-]#[NH+]   energy change 6 ± 1 kcal/mol, barrier 62 ± 1 kcal/mol
  C=C(Cl)/C=N\C#N   energy change -14 ± 1 kcal/mol, barrier 66 ± 1 kcal/mol  ([1,3] hydrogen shift)
  [C-]#[N+]C(C)(Cl)C#N   energy change -8 ± 1 kcal/mol, barrier 77 ± 1 kcal/mol  ([2,3] sigmatropic shift)
  N=C=NC1=C(Cl)C1   energy change 26 ± 1 kcal/mol, barrier 83 ± 1 kcal/mol

Start: CC1=CCC2=C1C(C)C2
  CC1=C2C(=CC1)CC2C   energy change 0 ± 1 kcal/mol, barrier 31 ± 1 kcal/mol  ([1,5] hydrogen shift)
  C=C1CC=C(C)/C1=C\C   energy change -21 ± 1 kcal/mol, barrier 31 ± 1 kcal/mol  (ring opening)
  C=C1CC=C(C)/C1=C/C   energy change -23 ± 1 kcal/mol, barrier 36 ± 1 kcal/mol  (ring opening)

Start: CC/C([O-])=C1/[S+]2OC12Cl
  CCC12O[S+]1/C2=C(\[O-])Cl   energy change -10 ± 1 kcal/mol, barrier 14 ± 1 kcal/mol
  O=C1CC[C@@]12SO[C@H]2Cl   energy change 10 ± 1 kcal/mol, barrier 68 ± 2 kcal/mol
  C/C=C(\O)[C-]1[S+]2OC12Cl   energy change 13 ± 1 kcal/mol, barrier 72 ± 1 kcal/mol  ([1,3] hydrogen shift)

Start: CC[C@@H]1C[C@H](C)[C@](C)(O)N1
  CC[C@@H](N)C[C@H](C)C(C)=O   energy change 4 ± 1 kcal/mol, barrier 36 ± 1 kcal/mol
  CC[C@@H]1C[C@H](C)C(C)=N1.O   energy change 8 ± 1 kcal/mol, barrier 47 ± 1 kcal/mol  (loss of water)
  C=C1N[C@H](CC)C[C@@H]1C.O   energy change 15 ± 1 kcal/mol, barrier 49 ± 1 kcal/mol  (loss of water)
  C/C=C/C[C@H](C)[C@@](C)(N)O   energy change 15 ± 1 kcal/mol, barrier 91 ± 1 kcal/mol
  C.CC[C@@H]1C[C@H](C)C(O)=N1   energy change 6 ± 1 kcal/mol, barrier 96 ± 1 kcal/mol  (loss of methane)